Calculated reactions (gas phase, no zero-point energy; products apart)

C1=NCC(N=[O:1])S[CH2:2]1 → C1=NCC([N-][OH:1])[S+]=[CH:2]1 ([1,5] hydrogen shift): broken C2-H3; formed O1-H3; Ea = 28.6 ± 0.6 kcal/mol   ΔE = 21.9 ± 2.1 kcal/mol

C1S[CH:2](N=[O:1])[CH2:3]N=[CH:4]1 → C1S[CH:2]=N[O:1][CH:4]1N=[CH2:3] ([3,3] sigmatropic shift): broken C2-C3; formed O1-C4; Ea = 36.8 ± 0.6 kcal/mol   ΔE = -8.9 ± 0.6 kcal/mol

O=N[CH:1]1[CH2:2]N=C[CH2:3][S:4]1 → C(N=[CH2:2])=[CH2:3].O=N[CH:1]=[S:4] (retro-[4+2] cycloaddition): broken C1-C2, C3-S4; Ea = 49.5 ± 2.1 kcal/mol   ΔE = 45.6 ± 2.1 kcal/mol

O=N[CH:1]1C[N:2]=CCS1 → [O-]/N=[C:1]1\C[NH+:2]=CCS1 (hydrogen shift): broken C1-H3; formed N2-H3; Ea = 59.4 ± 0.6 kcal/mol   ΔE = 26.9 ± 0.6 kcal/mol

C1=NC[CH:2](N=[O:1])SC1 → C1=NC/[C:2](=N\[OH:1])SC1 ([1,3] hydrogen shift): broken C2-H3; formed O1-H3; Ea = 60.3 ± 0.6 kcal/mol   ΔE = -16.2 ± 0.6 kcal/mol

O=[N:1][CH:2]1CN=C[CH2:3][S:4]1 → O=[N:1][S:4][CH:2]1CN=C[CH2:3]1 (rearrangement): broken N1-C2, C3-S4; formed N1-S4, C2-C3; Ea = 68.4 ± 0.6 kcal/mol   ΔE = -6.9 ± 0.6 kcal/mol